Computed reactions, easiest found (gas phase, electronic energies; relative to separate molecules)

Reactions of COCNC=O.O=N/C(S)=C\F
  COCN[C@@H](O)[C@H](F)C(=S)N=O   Ea = 25.3 ± 2.2 kcal/mol   reaction energy 1.2 ± 0.8 kcal/mol  (addition)
  COCNC(=O)C(F)/C(S)=N\O   Ea = 33.7 ± 0.9 kcal/mol   reaction energy -43.0 ± 0.8 kcal/mol  (addition)
  COCNCOC(F)C(=S)N=O   Ea = 45.3 ± 2.2 kcal/mol   reaction energy 7.5 ± 0.8 kcal/mol  (addition)